Computed reactions and their energies (gas phase, electronic energies; from a machine-learned potential, ±2 kJ/mol)

CC(/C(C)=N\[CH:2](OF)[F:3])=[CH2:1] → CC(/N=[CH:2]/OF)=C(\C)[CH2:1][F:3] ([1,5] shift of a group): broken C2–F3; formed C1–F3; ΔE = 18 kJ/mol


CC/C=[C:1](\[Cl:2])[S:3]C → CC/C=[C-:1]\[S+:3](C)[Cl:2] ([1,2] shift of a group): broken C1–Cl2; formed Cl2–S3; ΔE = 165 kJ/mol

CC/[CH:1]=[C:2](\Cl)[S:3]C → CC/[C:1](=[CH:2]\Cl)[S:3]C (rearrangement): broken C1–H4, C2–S3; formed C1–S3, C2–H4; ΔE = -1 kJ/mol